Computed activation energies (gas phase, no zero-point energy; relative to separate molecules; closed-shell steps only)

Reactant: C[C@@H]1C(=C=N)[C@@H]1F
Product: C=CC(F)C#CN
Barrier: 46.9 ± 0.5 kcal/mol

Reactant: C[C@@H]1C(=C=N)[C@@H]1F
Product: CC1C=C1C#N.F
Barrier: 56.0 ± 0.5 kcal/mol

Reactant: C[C@@H]1C(=C=N)[C@@H]1F
Product: C=CC(F)C=C=N
Barrier: 59.8 ± 0.5 kcal/mol

Reactant: C[C@@H]1C(=C=N)[C@@H]1F
Product: CC(F)C=C=C=N
Barrier: 60.3 ± 2.1 kcal/mol

Reactant: C[C@@H]1C(=C=N)[C@@H]1F
Product: CCC(F)=C=C=N
Barrier: 61.5 ± 0.6 kcal/mol

Reactant: C[C@@H]1C(=C=N)[C@@H]1F
Product: C[C@H]1[C@@H](F)[C@@H]1C#N
Barrier: 68.0 ± 0.5 kcal/mol

Reactant: OB(O)C1C[O+]1[B-](F)(F)F
Product: OB(O)C(CF)OB(F)F
Barrier: 37.9 ± 0.8 kcal/mol

Reactant: OB(O)C1C[O+]1[B-](F)(F)F
Product: OB(O)C(F)COB(F)F
Barrier: 41.7 ± 0.8 kcal/mol

Reactant: CN(O)C=O.CON(C)C=S
Product: C/N=C\SO/C=[N+](\C)[O-].CO
Barrier: 48.1 ± 0.8 kcal/mol

Reactant: CN(O)C=O.CON(C)C=S
Product: C/N=C/OSC(O)N(C)OC
Barrier: 66.4 ± 2.1 kcal/mol

Reactant: C[C@@H]1C=C(Cl)[C@@H]1S
Product: C/C=C\C(Cl)=C\S
Barrier: 31.7 ± 0.5 kcal/mol

Reactant: C[C@@H]1C=C(Cl)[C@@H]1S
Product: C/C=C/C(Cl)=C\S
Barrier: 36.8 ± 0.5 kcal/mol

Reactant: C[C@@H]1C=C(Cl)[C@@H]1S
Product: CC/C=C(/Cl)C=S
Barrier: 65.7 ± 0.5 kcal/mol